Calculated reactions, lowest barriers found (gas phase, electronic energies; reactants and products apart; closed-shell steps only; from a machine-learned potential)

C/C(Br)=C(/F)C#CCN

| product | barrier (kJ/mol) | reaction energy (kJ/mol) |
|---|---|---|
| C=C(Br)C(F)=C=CCN | 212 ± 3 | +18 ± 3 |
| CC(Br)C(F)=C=C=CN | 283 ± 3 | +15 ± 3 |
| CC(Br)=C=C=C(F)CN | 306 ± 3 | +33 ± 3 |
| C#C/C(F)=C(\C)Br.C=N | 313 ± 3 | +107 ± 3 |
| CC(Br)C(F)=C=C1CN1 | 322 ± 3 | +91 ± 3 |
| Br.C=C=C(F)C#CCN | 325 ± 3 | +157 ± 3 |
| CC(Br)=C=C=C=CN.F | 345 ± 3 | +92 ± 3 |
| C/C(Br)=C(F)\C=C1/CN1 | 388 ± 3 | +22 ± 3 |

---

C#C/C(S)=C\O.S=CC#CCl

| product | barrier (kJ/mol) | reaction energy (kJ/mol) |
|---|---|---|
| [OH+]=CC(S)=C=CC(Cl)=C=C[S-] | 75 ± 3 | +19 ± 9 |
| O=CC(S)=C=CC(Cl)=C=CS | 87 ± 3 | -153 ± 3 |
| C#CC(=S)C(O)/C(Cl)=C/C=S | 91 ± 3 | -187 ± 3 |

---

Nc1nnoc1CBr

| product | barrier (kJ/mol) | reaction energy (kJ/mol) |
|---|---|---|
| Br.C=C1ON=NC1=N | 125 ± 2 | +124 ± 2 |
| C=C1ON=NC1(N)Br | 175 ± 9 | +81 ± 2 |
| N=C1N=NO/C1=C\Br.[H][H] | 328 ± 2 | +204 ± 2 |

---

CCC(O)C(N)=O

| product | barrier (kJ/mol) | reaction energy (kJ/mol) |
|---|---|---|
| CCC(O)C(=N)O | 203 ± 2 | +60 ± 2 |
| CC[C@H]1O[C@@]1(N)O | 205 ± 2 | +137 ± 2 |
| CCC=O.N.[C-]#[O+] | 250 ± 2 | +126 ± 2 |
| C=C.N/C(O)=C\O | 300 ± 2 | +232 ± 2 |
| CC/C(O)=C(/N)O | 301 ± 2 | +106 ± 2 |
| C/C=C/C(N)=O.O | 310 ± 2 | +54 ± 2 |
| CC.NC(=O)C=O | 374 ± 2 | +76 ± 2 |
| CCCO.N=C=O | 375 ± 2 | +86 ± 2 |

---

C=C[C@H]1CO[C@@H](OC)O1

| product | barrier (kJ/mol) | reaction energy (kJ/mol) |
|---|---|---|
| C=CC(COC=O)OC | 300 ± 2 | -20 ± 2 |
| C=CC(COC)OC=O | 316 ± 2 | -14 ± 2 |
| C=CC(C)OC(=O)OC | 420 ± 2 | -103 ± 2 |

---

C#CNSCS.ON1C=CC1

| product | barrier (kJ/mol) | reaction energy (kJ/mol) |
|---|---|---|
| ON1CC(C=C=NSCS)C1 | 100 ± 3 | -194 ± 3 |
| ON1CCC1C=C=NSCS | 113 ± 3 | -206 ± 3 |